Calculated reaction energies (electronic energies, gas phase; products apart; ±2 kJ/mol)

reaction, reaction energy (kJ/mol)
CNC1(C)CSCO1>>C/[NH+]=C(\C)C[S-].C=O,171
CNC1(C)CSCO1>>CC1=CSCO1.CN,95
CNC1(C)CSCO1>>C/N=C(\C)OCSC,32
CNC1(C)CSCO1>>COCSCC(C)=N,55
CP/C(C)=N\CN>>C/P=C(\C)[N-]C[NH3+],115
CP/C(C)=N\CN>>C=C(NCN)PC,17
CP/C(C)=N\CN>>C.CC(=P)/N=C/N,28
C=CN1SC=NC1C>>C=C/N=[S+]/[CH-]/N=C\C,146
C=CN1SC=NC1C>>CC1N=CCN1C=S,-87
C=CN1SC=NC1C>>CC1N=CCC=[N+]1[S-],-2
C=CN1SC=NC1C>>C/C=N\C1CC=NS1,-23
C=CN1SC=NC1C>>C=CN/C(C)=N\C=S,-21